Isomers by computed energy, kcal/mol (gas phase, electronic energies; best shapes found; from a machine-learned potential, ±0.6 kcal/mol)

| isomer | energy |
|---|---|
| CCC(=O)/C(F)=C(\C)F | 0.0 |
| C[C@@H]1C(=O)[C@@H](F)[C@@]1(C)F | 5.7 |
| C=C(F)/C(F)=C(\O)CC | 9.1 |
| C/C=C(O)\C(F)=C(/C)F | 11.9 |

---

| isomer | energy |
|---|---|
| COC1=C(C)CN=C1F | 0.0 |
| COc1c(C)c[nH]c1F | 0.6 |
| COC1=C(C)C=NC1F | 6.3 |